O=C1C=C(CO)C(=O)O1 with 11 partners: lowest calculated barriers found (gas phase, electronic energies; relative to separate molecules; machine-learned potential, ±3 kJ/mol)

| partner | products | barrier (kJ/mol) | reaction energy (kJ/mol) |
|---|---|---|---|
| methylborane | CBC1(CO)CC(=O)OC1=O | 6 | -135 |
| nitrone | CN1COC2(OC(=O)C=C2CO)O1 | 45 | -52 |
| cyclopentadiene | O=C1OC(=O)[C@@]2(CO)[C@@H]3C=C[C@@H](C3)[C@@H]12 | 54 | -129 |
| dimethylborane | CB(C)OC(=O)/C(=C\C=O)CO | 66 | -134 |
| furan | O=C1OC(=O)[C@]2(CO)[C@@H]3C=C[C@@H](O3)[C@H]12 | 74 | -55 |
| hydrazine | NNC(=O)/C=C(/CO)C(=O)O | 97 | -66 |
| vinyl alcohol | O=CCC1(CO)CC(=O)OC1=O | 100 | -132 |
| 1-methoxybutadiene | CO/C=C/[C@@H](C)[C@H]1C(=O)OC(=O)/C1=C\O | 134 | -126 |
| phenol | O=C1OC(=O)[C@@H](CO)[C@@H]1[C@H]1C=CC=CC1=O | 141 | -23 |
| hydrogen cyanide | N=CC1C(=O)OC(=O)/C1=C/O | 150 | -52 |
| methyl hydroperoxide | COOC1(O)C=C(CO)C(=O)O1 | 157 | -36 |